Hydrogen shift, carried by another molecule: 7 computed examples (electronic energies, gas phase; relative to the pair in contact; machine-learned potential, ±0.5 kcal/mol)

(barrier; kcal/mol)
- CC(=O)C=[N+]=[N-].[Br-] → CC([O-])=C=[N+]=N.[Br-]: 40
- C=[N+]=[N-].[Br-] → C#[N+][NH-].[Br-]: 50
- COC(=O)C=[N+]=[N-].[Br-] → COC([O-])=C=[N+]=N.[Br-]: 43
- [Cl-].[N-]=[N+]=Cc1ccc(N)cc1 → [Cl-].[NH-][N+]#Cc1ccc(N)cc1: 40
- [Br-].[N-]=[N+]=CC(=O)O → N=[N+]=C=C([O-])O.[Br-]: 42
- C=[N+]=[N-].[N-]=[N+]=[N-] → C#[N+][NH-].[N-]=[N+]=[N-]: 28
- C=[N+]=[N-].[Cl-] → C#[N+][NH-].[Cl-]: 40